[R]C=C[N+](=O)[O-] with phosphine (addition): calculated barriers against R (gas phase, electronic energies; relative to separate molecules; lowest routes found)

R = silyl: O=[N+]([O-])/C=C/[SiH3].P → ON(/C=C/[SiH3])OP

R,barrier / kcal/mol,reaction energy / kcal/mol
methylsulfonyl,33.6 ± 2.1,-15.2 ± 0.7
H,35.6 ± 2.0,-8.4 ± 0.4
isopropyl,35.8 ± 2.1,-8.2 ± 0.6
trifluoromethoxy,36.0 ± 2.2,-9.5 ± 0.8
methyl,36.0 ± 2.1,-8.1 ± 0.5
silyl,36.1 ± 2.1,-10.6 ± 0.5
oxiranyl,36.4 ± 2.1,-9.4 ± 0.7
propargyl,37.2 ± 2.1,-9.0 ± 0.6
hydroxymethyl,37.3 ± 2.1,-8.2 ± 0.6
cyanomethyl,37.5 ± 2.1,-9.9 ± 0.6
cyclopropyl,39.5 ± 2.1,-7.0 ± 0.6